Calculated reactions, lowest barriers found (gas phase, electronic energies; reactants and products apart; closed-shell steps only; machine-learned potential)

C#CC(C)(CCS)CCCC
- C=C=C(C)CCCC.C=CS: Ea = 238 ± 3 kJ/mol, reaction energy +90 ± 3 kJ/mol
- C=C1[C@H](C)CC[C@]1(C)CCS: Ea = 316 ± 3 kJ/mol, reaction energy -132 ± 3 kJ/mol
- C#CC(C)(C)CCCC.C=S: Ea = 383 ± 3 kJ/mol, reaction energy +105 ± 3 kJ/mol
- C#C.CCCC/C(C)=C/CS: Ea = 415 ± 3 kJ/mol, reaction energy +105 ± 3 kJ/mol  (loss of acetylene)

NC(=S)N(C=O)C(=O)F
- N/C(=N\C(=O)F)SC=O: Ea = 77 ± 3 kJ/mol, reaction energy +10 ± 3 kJ/mol  ([1,3] shift of a group)
- N=C=S.O=C(F)/N=C/O: Ea = 132 ± 3 kJ/mol, reaction energy +75 ± 3 kJ/mol
- NC(=S)/N=C/OC(=O)F: Ea = 137 ± 3 kJ/mol, reaction energy +49 ± 3 kJ/mol  ([1,3] shift of a group)
- N=C=S.O=C/N=C(/O)F: Ea = 156 ± 3 kJ/mol, reaction energy +123 ± 3 kJ/mol
- N=C(S)N(C=O)C(=O)F: Ea = 164 ± 3 kJ/mol, reaction energy +53 ± 3 kJ/mol  ([1,3] hydrogen shift)
- NC(=S)O/C(F)=N/C=O: Ea = 237 ± 3 kJ/mol, reaction energy +101 ± 3 kJ/mol  ([1,3] shift of a group)

O=[N+]([O-])[C@H]1O[C@H]1C(F)F
- O=CC(ON=O)C(F)F: Ea = 215 ± 3 kJ/mol, reaction energy -86 ± 3 kJ/mol
- [O-][N+]([O-])=C/[O+]=C/C(F)F: Ea = 223 ± 9 kJ/mol, reaction energy +159 ± 3 kJ/mol  (ring opening)
- [O-][N+]1=COC(C(F)F)O1: Ea = 224 ± 9 kJ/mol, reaction energy +2 ± 3 kJ/mol  ([1,3] shift of a group)
- O=NO[C@H]1O[C@H]1C(F)F: Ea = 247 ± 3 kJ/mol, reaction energy -21 ± 3 kJ/mol  ([1,2] shift of a group)
- O=CC(C(F)F)[N+](=O)[O-]: Ea = 255 ± 9 kJ/mol, reaction energy -77 ± 3 kJ/mol
- O=CC(F)F.O=CN=O: Ea = 311 ± 3 kJ/mol, reaction energy -23 ± 9 kJ/mol

N#Cc1ccc([C@H]2O[C@H]2CCO)cc1
- N#Cc1ccc(C(=O)CCCO)cc1: Ea = 265 ± 4 kJ/mol, reaction energy -102 ± 4 kJ/mol
- N#Cc1ccc(CC(=O)CCO)cc1: Ea = 266 ± 9 kJ/mol, reaction energy -104 ± 4 kJ/mol

Clc1ccc(C2CO2)cc1.c1ccoc1
- ClC1=C[C@H]2C([C@H]3CO3)=C[C@@H]1[C@@H]1OC=C[C@@H]12: Ea = 166 ± 5 kJ/mol, reaction energy +57 ± 4 kJ/mol  ([4+2] cycloaddition)
- Cl[C@@]12C=C[C@@]([C@H]3CO3)(C=C1)[C@@H]1C=CO[C@@H]12: Ea = 169 ± 4 kJ/mol, reaction energy +66 ± 4 kJ/mol  ([4+2] cycloaddition)
- Cl[C@]12C=CC([C@@H]3CO3)=C[C@H]1[C@@H]1C=C[C@H]2O1: Ea = 173 ± 5 kJ/mol, reaction energy +81 ± 4 kJ/mol  ([4+2] cycloaddition)
- Cl[C@@]12C=C[C@@]([C@H]3CO3)(C=C1)[C@H]1OC=C[C@H]12: Ea = 173 ± 4 kJ/mol, reaction energy +63 ± 4 kJ/mol  ([4+2] cycloaddition)
- Clc1ccc([C@]2([C@@H]3C=CCO3)CO2)cc1: Ea = 256 ± 4 kJ/mol, reaction energy -30 ± 4 kJ/mol  (addition)
- ClC1=C[C@H]([C@H]2C=COC2)/C(=C2/CO2)C=C1: Ea = 266 ± 9 kJ/mol, reaction energy +127 ± 4 kJ/mol  (addition)

C=[N+](C)[O-].c1coc(C2CO2)c1
- CN1C[C@H]2OC([C@@H]3CO3)=C[C@H]2O1: Ea = 75 ± 4 kJ/mol, reaction energy -75 ± 4 kJ/mol  ([3+2] cycloaddition)
- CN1C[C@]2([C@@H]3CO3)OC=C[C@@H]2O1: Ea = 81 ± 4 kJ/mol, reaction energy -73 ± 4 kJ/mol  ([3+2] cycloaddition)
- CN1C[C@H]2C=CO[C@@]2([C@@H]2CO2)O1: Ea = 84 ± 4 kJ/mol, reaction energy -95 ± 4 kJ/mol  ([3+2] cycloaddition)
- CN1C[C@H]2C=C([C@@H]3CO3)O[C@H]2O1: Ea = 90 ± 4 kJ/mol, reaction energy -88 ± 4 kJ/mol  ([3+2] cycloaddition)
- [CH]N(C)OC(CO)c1ccco1: Ea = 164 ± 9 kJ/mol, reaction energy -2 ± 4 kJ/mol
- CN1COC(c2ccco2)CO1: Ea = 196 ± 4 kJ/mol, reaction energy -161 ± 4 kJ/mol
- CN1C[C@H](C(=O)[C@@H]2CO2)C=CO1: Ea = 296 ± 4 kJ/mol, reaction energy -78 ± 4 kJ/mol

C#C/C=C(\ON)SC
- C=C=C/C(O[NH-])=[S+]/C: Ea = 201 ± 2 kJ/mol, reaction energy +100 ± 2 kJ/mol  ([1,6] hydrogen shift)

O=C=C=C=C=N[C@H]1[C@@H]2N[C@H]12
- [O-]C#CC#C/N=C/C1C=[NH+]1: Ea = 98 ± 9 kJ/mol, reaction energy +58 ± 9 kJ/mol  (ring opening)
- [O-]C#CC#C/N=C1/[C@@H]2[NH2+][C@H]12: Ea = 282 ± 9 kJ/mol, reaction energy +179 ± 9 kJ/mol  (hydrogen shift)
- O=C=CC#C/N=C1/[C@@H]2N[C@H]12: Ea = 308 ± 9 kJ/mol, reaction energy -37 ± 9 kJ/mol  ([1,5] hydrogen shift)